Calculated reaction path (electronic energies, gas phase; ±2 kJ/mol)

OCC1C=C[NH+]=C1 → OCC1=C[NH+]=CC1 ([1,5] hydrogen shift)

Start (Å)
C 0.90 -0.95 -0.62
C -0.38 -0.19 -0.44
C -0.59 -0.27 1.02
N 0.38 -0.95 1.55
C 1.32 -1.38 0.57
H 1.39 -1.11 -1.56
H -1.23 -0.68 -0.93
H -1.39 0.16 1.60
H 0.47 -1.14 2.54
H 2.18 -1.95 0.87
C -0.36 1.28 -0.91
O -1.58 1.82 -0.45
H 0.50 1.79 -0.49
H -0.28 1.29 -2.00
H -1.72 2.68 -0.84

Saddle point (Å), 89 kJ/mol above the start
C 0.96 -0.83 -0.53
C -0.03 0.22 -0.19
C -0.37 -0.01 1.14
N 0.35 -1.07 1.58
C 1.15 -1.58 0.62
H 1.47 -0.92 -1.47
H -0.34 -0.92 -0.72
H -1.08 0.51 1.76
H 0.25 -1.47 2.50
H 1.77 -2.44 0.79
C -0.48 1.37 -1.03
O -1.75 1.74 -0.54
H 0.25 2.18 -0.92
H -0.50 1.08 -2.08
H -2.03 2.55 -0.96

Product (Å), -9 kJ/mol from the start
C 0.80 -0.86 -0.61
C -0.11 0.24 -0.17
C -0.41 0.05 1.12
N 0.26 -1.13 1.56
C 0.95 -1.67 0.61
H 1.78 -0.50 -0.96
H 0.39 -1.47 -1.43
H -1.03 0.61 1.80
H 0.19 -1.50 2.50
H 1.53 -2.58 0.76
C -0.62 1.35 -1.03
O -1.45 2.13 -0.21
H 0.23 1.92 -1.41
H -1.15 0.92 -1.88
H -1.75 2.90 -0.71

Bond lengths, start to saddle to product (Å; atoms in order): C2–H7 1.10, 1.30, 2.18; C1–H7 2.16, 1.32, 1.09